Computed reactions, easiest found (gas phase, electronic energies; products apart)

Reactant: CS[C@H]1N=C[C@H]1N
Product: CS/C=N\C=C\N
Reaction energy: -58 ± 2 kJ/mol
Barrier: 104 ± 2 kJ/mol

Reactant: CS[C@H]1N=C[C@H]1N
Product: CS/C=N/C=C\N
Reaction energy: -76 ± 2 kJ/mol
Barrier: 144 ± 2 kJ/mol

Reactant: CS[C@H]1N=C[C@H]1N
Product: C=S.NC1C=NC1
Reaction energy: 123 ± 2 kJ/mol
Barrier: 191 ± 2 kJ/mol

Reactant: CS[C@H]1N=C[C@H]1N
Product: C#N.CS/C=C\N
Reaction energy: -24 ± 2 kJ/mol
Barrier: 200 ± 9 kJ/mol

Reactant: CS[C@H]1N=C[C@H]1N
Product: C[N+]1=C[C@@H](N)[C@H]1[S-]
Reaction energy: 66 ± 2 kJ/mol
Barrier: 288 ± 2 kJ/mol

Reactant: CS[C@H]1N=C[C@H]1N
Product: CN[C@@H]1C=N[C@@H]1S
Reaction energy: 31 ± 2 kJ/mol
Barrier: 307 ± 2 kJ/mol

Reactant: CS[C@H]1N=C[C@H]1N
Product: CS[C@H]1N[C@H]2N[C@H]21
Reaction energy: 81 ± 2 kJ/mol
Barrier: 320 ± 2 kJ/mol

Reactant: CCOSC1C=CC1
Product: C=C/C=C/SOCC
Reaction energy: -52 ± 2 kJ/mol
Barrier: 121 ± 3 kJ/mol

Reactant: CCOSC1C=CC1
Product: C=C/C=C\SOCC
Reaction energy: -46 ± 2 kJ/mol
Barrier: 136 ± 3 kJ/mol

Reactant: CCOSC1C=CC1
Product: CCO.S=C1C=CC1
Reaction energy: 6 ± 2 kJ/mol
Barrier: 237 ± 2 kJ/mol

Reactant: CCOSC1C=CC1
Product: C[C@H]1OS[C@@H]2CC[C@H]12
Reaction energy: -104 ± 2 kJ/mol
Barrier: 383 ± 2 kJ/mol